Lowest calculated barriers found (electronic energies, gas phase; products apart; machine-learned potential)

From CNP1CCCC1=O
- C=CCC(=O)PNC: barrier 54.9 ± 0.6 kcal/mol, ΔE = +22.6 ± 0.6 kcal/mol
- CN1P2CCCC12O: barrier 60.9 ± 0.7 kcal/mol, ΔE = +17.1 ± 0.6 kcal/mol
- CCC/P=N/C.[C-]#[O+]: barrier 68.8 ± 0.6 kcal/mol, ΔE = +23.1 ± 0.6 kcal/mol
- CCCC(=O)/P=N/C: barrier 89.2 ± 0.6 kcal/mol, ΔE = +21.9 ± 0.6 kcal/mol
From C#CC(=C)C(=S)/C(C)=C\C=N
- C#CC1=C([S-])C(C)=CC=[NH+]C1: barrier 17.6 ± 0.8 kcal/mol, ΔE = +2.6 ± 2.1 kcal/mol
- C#C/C(C)=C1\SC1(C)C=C=N: barrier 50.2 ± 2.1 kcal/mol, ΔE = +10.6 ± 0.8 kcal/mol
From CC1ON=C1C#CP
- C/C=C(\C#CP)N=O: barrier 34.5 ± 0.6 kcal/mol, ΔE = +1.7 ± 0.6 kcal/mol
- CC=O.N#CC#CP: barrier 40.7 ± 2.1 kcal/mol, ΔE = -35.1 ± 0.6 kcal/mol